Calculated reactions, lowest barriers found (gas phase, no zero-point energy; products apart; from a machine-learned potential)

product, barrier, reaction energy (kcal/mol)

Reactions of F/C(Br)=C/C1C=CO1
O=C/C=C/C=C(/F)Br	20.1 ± 0.6	-31.4 ± 0.6  (ring opening)
O=C/C=C\C=C(\F)Br	25.8 ± 0.6	-29.1 ± 0.6  (ring opening)
C#C.O=C/C=C(/F)Br	62.4 ± 2.1	14.3 ± 0.6  (retro-[2+2] cycloaddition)
O=CCC=C=C(F)Br	75.4 ± 0.6	-7.1 ± 0.6


Reactions of CO[NH+]=C=C(N)[O-]
C=O.N=CC(N)=O	16.8 ± 0.5	-49.1 ± 0.5  (loss of formaldehyde)
CON=C=C(N)O	17.8 ± 0.5	10.1 ± 0.5  ([1,4] hydrogen shift)
CONC(N)=C=O	37.3 ± 0.5	4.2 ± 0.5  ([1,2] shift of a group)
CO/N=C\C(N)=O	45.1 ± 0.5	-33.9 ± 0.5  ([1,2] hydrogen shift)
CO/[NH+]=C\C(=N)[O-]	45.7 ± 0.5	15.8 ± 0.5  ([1,3] hydrogen shift)


Reactions of CCC1=C(C)SC1C
C/C=C(\CC)C(C)=S	27.2 ± 0.6	1.2 ± 0.6  (ring opening)
C=C=C(CC)C(C)S	75.5 ± 2.1	17.9 ± 0.6


Reactions of B/C(=C\PO)CC(C)C
BC(/C=P/O)CC(C)C	27.7 ± 0.6	-0.1 ± 0.6
BC(/C=P\O)CC(C)C	32.0 ± 0.6	1.6 ± 0.6
BC1(CC(C)C)CP1O	36.4 ± 0.6	-9.6 ± 0.6
BC(=C)CPO.C=CC	57.3 ± 0.6	23.8 ± 0.6  (loss of propene)
BC(=C=P)CC(C)C.O	68.5 ± 0.7	31.4 ± 0.6  (loss of water)
B[C@H]1C[C@@H](C)C[C@@H]1PO	82.8 ± 0.6	-9.9 ± 0.6